[R]C(C)=N with nitrone ([3+2] cycloaddition): computed barriers for 7 substituents R (electronic energies, gas phase; relative to separate molecules; lowest routes found; ±0.7 kcal/mol)

R = tert-butyl: C=[N+](C)[O-].CC(=N)C(C)(C)C → CN1CNC(C)(C(C)(C)C)O1

| R | barrier (kcal/mol) | reaction energy (kcal/mol) |
|---|---|---|
| silyl | 4.6 | -22.9 |
| H | 10.6 | -24.7 |
| trifluoromethyl | 12.0 | -26.4 |
| 2-hydroxyethyl | 14.2 | -21.8 |
| allyl | 15.3 | -25.0 |
| tert-butyl | 17.4 | -24.8 |
| methoxy | 21.0 | -16.4 |